Easiest reactions found, calculated (gas phase, no zero-point energy; reactants and products apart; closed-shell steps only; machine-learned potential)

Reactant: C=CSC1CO1
Product: O=CCCC=S
Barrier: 40.5 ± 0.4 kcal/mol
Reaction energy: -26.4 ± 0.4 kcal/mol

Reactant: C=CSC1CO1
Product: C=COCC=S
Barrier: 51.3 ± 0.4 kcal/mol
Reaction energy: -6.6 ± 0.4 kcal/mol

Reactant: C=CSC1CO1
Product: C=CSCC=O
Barrier: 51.6 ± 0.5 kcal/mol
Reaction energy: -23.3 ± 0.4 kcal/mol

* * *

Reactant: CCCC(C)OC(C)C
Product: C=CCCC.CC(C)O
Barrier: 67.6 ± 0.4 kcal/mol
Reaction energy: 18.6 ± 0.4 kcal/mol

Reactant: CCCC(C)OC(C)C
Product: C.C=CC(C)OC(C)C
Barrier: 96.8 ± 2.0 kcal/mol
Reaction energy: 21.2 ± 0.4 kcal/mol

* * *

Reactant: CCCC(C)(Cl)OC(=S)Br
Product: C=C(Cl)CCC.O=C(S)Br
Barrier: 31.8 ± 0.7 kcal/mol
Reaction energy: 5.9 ± 0.7 kcal/mol

Reactant: CCCC(C)(Cl)OC(=S)Br
Product: CC/C=C(/C)Cl.O=C(S)Br
Barrier: 32.0 ± 0.7 kcal/mol
Reaction energy: 3.9 ± 0.7 kcal/mol

Reactant: CCCC(C)(Cl)OC(=S)Br
Product: Br.C=C(Cl)CCC.O=C=S
Barrier: 37.0 ± 0.7 kcal/mol
Reaction energy: -4.4 ± 0.7 kcal/mol

Reactant: CCCC(C)(Cl)OC(=S)Br
Product: CC/C=C(/C)OC(=S)Br.Cl
Barrier: 48.5 ± 0.7 kcal/mol
Reaction energy: 15.5 ± 0.7 kcal/mol

Reactant: CCCC(C)(Cl)OC(=S)Br
Product: CCCC(C)=O.S=C(Cl)Br
Barrier: 53.5 ± 0.7 kcal/mol
Reaction energy: 13.4 ± 0.7 kcal/mol

* * *

Reactant: C=C(F)[C@@H](C)[C@H](O)SS
Product: C/C=C(/C)F.O=CSS
Barrier: 41.8 ± 0.6 kcal/mol
Reaction energy: 8.5 ± 0.6 kcal/mol

Reactant: C=C(F)[C@@H](C)[C@H](O)SS
Product: C/C=C(\C)F.O=CSS
Barrier: 44.1 ± 0.6 kcal/mol
Reaction energy: 9.7 ± 0.6 kcal/mol

Reactant: C=C(F)[C@@H](C)[C@H](O)SS
Product: C[C@H]1[C@H](O)SS[C@]1(C)F
Barrier: 44.5 ± 2.1 kcal/mol
Reaction energy: -18.9 ± 0.6 kcal/mol

Reactant: C=C(F)[C@@H](C)[C@H](O)SS
Product: C=C(F)C(C)C=O.SS
Barrier: 51.2 ± 0.7 kcal/mol
Reaction energy: 16.9 ± 0.6 kcal/mol

Reactant: C=C(F)[C@@H](C)[C@H](O)SS
Product: C=C(F)/C(C)=C/O.SS
Barrier: 63.5 ± 0.6 kcal/mol
Reaction energy: 19.5 ± 0.6 kcal/mol

* * *

Reactant: C[C@@H]1[C@H]2O[C@@](C)(N=O)N12
Product: C/C(N=O)=N/C(C)C=O
Barrier: 22.5 ± 0.7 kcal/mol
Reaction energy: -31.1 ± 2.1 kcal/mol

Reactant: C[C@@H]1[C@H]2O[C@@](C)(N=O)N12
Product: CC(=O)N=O.CC1C=N1
Barrier: 54.8 ± 2.1 kcal/mol
Reaction energy: 11.7 ± 2.1 kcal/mol

* * *

Reactant: CC(C)NS.FC=C=CS
Product: CC(C)[NH+]([S-])C(S)/C=C\F
Barrier: 13.4 ± 0.7 kcal/mol
Reaction energy: -24.1 ± 0.7 kcal/mol

* * *

Reactant: ONCNCCl
Product: C=NCNO.Cl
Barrier: 21.0 ± 0.5 kcal/mol
Reaction energy: 21.2 ± 0.4 kcal/mol

Reactant: ONCNCCl
Product: N=CNCCl.O
Barrier: 63.6 ± 0.4 kcal/mol
Reaction energy: -32.7 ± 0.4 kcal/mol

Reactant: ONCNCCl
Product: N/C=N/CCl.O
Barrier: 68.8 ± 0.5 kcal/mol
Reaction energy: -34.4 ± 0.4 kcal/mol

* * *

Reactant: CC(C)=C1CCC1=C=S
Product: C=C(C)C1=C(C=S)CC1
Barrier: 34.2 ± 0.6 kcal/mol
Reaction energy: -5.9 ± 0.6 kcal/mol

* * *

Reactant: CC1=C[C@@]2(C=O)C[C@@H]12
Product: CC1=CCC(C=O)=C1
Barrier: 23.2 ± 2.0 kcal/mol
Reaction energy: -46.8 ± 0.3 kcal/mol

Reactant: CC1=C[C@@]2(C=O)C[C@@H]12
Product: C=C1C(C=O)=CC1C
Barrier: 59.6 ± 2.0 kcal/mol
Reaction energy: -13.8 ± 0.3 kcal/mol

Reactant: CC1=C[C@@]2(C=O)C[C@@H]12
Product: C=C1C=C(C=O)CC1
Barrier: 66.3 ± 2.0 kcal/mol
Reaction energy: -43.1 ± 0.3 kcal/mol

* * *

Reactant: O=C1C=CCCC1O
Product: O=C1C[C@@H]2CC[C@H]1O2
Barrier: 69.2 ± 0.3 kcal/mol
Reaction energy: 4.0 ± 0.3 kcal/mol

Reactant: O=C1C=CCCC1O
Product: O=C=CCCCC=O
Barrier: 75.2 ± 0.4 kcal/mol
Reaction energy: 21.8 ± 0.3 kcal/mol

Reactant: O=C1C=CCCC1O
Product: OC1=C=CCCC1O
Barrier: 78.8 ± 0.3 kcal/mol
Reaction energy: 53.8 ± 0.3 kcal/mol

Reactant: O=C1C=CCCC1O
Product: OC1=C(O)CCC=C1
Barrier: 81.8 ± 0.3 kcal/mol
Reaction energy: 12.2 ± 0.3 kcal/mol

Reactant: O=C1C=CCCC1O
Product: O=C=CCC/C=C/O
Barrier: 84.1 ± 0.3 kcal/mol
Reaction energy: 31.3 ± 0.3 kcal/mol

Reactant: O=C1C=CCCC1O
Product: C=C/C=C\C(O)=C\O
Barrier: 89.5 ± 0.3 kcal/mol
Reaction energy: 30.9 ± 0.3 kcal/mol

Reactant: O=C1C=CCCC1O
Product: OC1=CC=CCC1O
Barrier: 89.6 ± 0.3 kcal/mol
Reaction energy: 12.0 ± 0.3 kcal/mol

Reactant: O=C1C=CCCC1O
Product: CC/C=C\C(=O)C=O
Barrier: 98.9 ± 0.3 kcal/mol
Reaction energy: 20.4 ± 0.3 kcal/mol

* * *

Reactant: OCN=[N+]=NCB(O)O
Product: [N-]=[N+]=NCB(O)[OH+]CO
Barrier: 23.2 ± 0.6 kcal/mol
Reaction energy: 1.6 ± 0.6 kcal/mol

Reactant: OCN=[N+]=NCB(O)O
Product: C=[N+]1N=NC[OH+][B-]1(O)O
Barrier: 34.0 ± 0.7 kcal/mol
Reaction energy: -21.8 ± 0.7 kcal/mol

Reactant: OCN=[N+]=NCB(O)O
Product: O/C=[NH+]\N=N\CB(O)O
Barrier: 46.7 ± 0.6 kcal/mol
Reaction energy: -30.2 ± 0.7 kcal/mol

Reactant: OCN=[N+]=NCB(O)O
Product: [N-]=[N+]=NC[OH+]CB(O)O
Barrier: 53.7 ± 0.7 kcal/mol
Reaction energy: -1.2 ± 0.6 kcal/mol

* * *

Reactant: C/C=C1\NOCC(F)C1(C)C
Product: CCC(=N)C(C)(C)C(F)C=O
Barrier: 35.6 ± 0.8 kcal/mol
Reaction energy: -35.6 ± 0.8 kcal/mol

Reactant: C/C=C1\NOCC(F)C1(C)C
Product: C/C=C1\NOC=CC1(C)C.F
Barrier: 67.1 ± 0.8 kcal/mol
Reaction energy: 11.3 ± 0.8 kcal/mol

Reactant: C/C=C1\NOCC(F)C1(C)C
Product: C[C@@H]1[C@H]2N1OC[C@H](F)C2(C)C
Barrier: 71.7 ± 0.8 kcal/mol
Reaction energy: 16.2 ± 0.8 kcal/mol